Addition, calculated (electronic energies, gas phase; relative to separate molecules; closed-shell steps only)

(reaction energy; eV)
O=CSC#CBr.OC1=C(S)CC1 → O=C1CC[C@]1(S)[C@@H](O)SC#CBr: -1.10 ± 0.04
C=P.O=CCC(=O)O → CPO/C=C/C(=O)O: -1.37 ± 0.02
C=C1NOCO1.CC1=C(C=O)OO1 → C[C@H]1OO[C@]1(C=O)CC1=NOCO1: -1.71 ± 0.04
O=CCc1ccncc1.O=[O+][O-] → O=CCc1ccnc(OOO)c1: -2.28 ± 0.04
C1=CCC=C1.C=CCC=O → O=C/C=C/CC1C=CCC1: -1.08 ± 0.02
O=CCc1ccco1.O=CO → O=CCC1(OC=O)CC=CO1: 0.02 ± 0.02
C1=CCC=C1.CC(=O)C=O → CC(=O)C(=O)C1CC=CC1: -1.14 ± 0.02
C=P.CSCC=O → CS/C=C/OCP: -0.17 ± 0.02
CC(C)=O.O → CC(C)(O)O: -0.36 ± 0.01
C=CC(C)=O.[SiH4] → C=CC(C)O[SiH3]: -1.56 ± 0.02
C=P.O=CCCF → O=C(CP)CCF: -1.37 ± 0.02
C#N.COCC(C)=O → CO/C=C(/C)OC=N: 0.09 ± 0.02
C=CO.CC(=O)Oc1ccccc1 → CC(=O)OC1=CC(CC=O)CC=C1: 0.06 ± 0.02
CC(=O)CN.c1ccoc1 → CC(=O)CNC1CC=CO1: -0.28 ± 0.03
O=CCBr.c1cc[nH]c1 → OC(CBr)c1cc[nH]c1: -0.79 ± 0.03